Addition, calculated reaction energy (electronic energies, gas phase; relative to separate molecules; closed-shell steps only; ±0.8 kcal/mol)

(reaction energy; kcal/mol)
CN(C)OC=N.Cc1nc(=N)n(O)[nH]1 | Cc1n/c(=N\C(N)ON(C)C)n(O)[nH]1 | -12
C=C=C(N)N=N.S=C1CCCS1 | C=C=C(N)N(N)SC1=CCCS1 | 4
C=C=C=C(N)N.C=CC(N)=S | NC(=[NH2+])C#CCC/C=C(/N)[S-] | -14
C=C1N2CCN12.CCO/C=N/O | CCOC(CC1N2CCN12)N=O | -17
C#CC(C)N=N.C=CCBC | C#C[C@@H](C)/N=N/[C@H](C)CBC | -27
NC1=CCC=N1.O=C=NC1=C2CN2O1 | NC1=[N+]=CCC1/C([O-])=N\C1=C2CN2O1 | -14
CC(Cl)=C(O)O.O/C=C(/Cl)C=S | C[C@@](Cl)(C(=O)O)[C@H](O)/C(Cl)=C\S | -32
C=CC[SiH3].OC1(CS)OP1 | C[C@@H](C[SiH3])P1O[C@@]1(O)CS | -31
C#CC(C)N=N.C=CCBC | CBCC(C)C=C=C(C)N=N | -32
C#CC(C)=O.C=C1PC1C=S | C=C(CC1=[PH]=C1C=S)C(C)=O | -39
C=CNP1=CN=NC=1.ClC1=CC1 | Cl[C@@H]1C[C@H]1C/C=N/p1cnnc1 | -50
C=C1NCNO1.CC1=CC(O)O1 | C=C1NCN([C@@H]2[C@@H](C)O[C@@H]2O)O1 | -27
N#C/C(Br)=C\F.O/C=C/Br | N#C[C@@H](Br)[C@@H](F)O/C=C/Br | -22
CC(=S)C(=O)S.CC(Cl)SC#N | C=C(SC(=N)SC(C)Cl)C(=O)S | -9
C=CC=C=CN.C[Si@@H]1N[C@H]1F | C/C=C\C(=C/N)C[Si@@H]1N[C@H]1F | -36
NOC1(S)CO1.O=C(F)OON1NS1 | NO[C@@]1(S[C@@](O)(F)OON2NS2)CO1 | -2
CNOCCl.C[N+]12C=C1[CH-]2 | CNOC(Cl)C1[C-]2C[N+]21C | -59
CC(C)(Br)CCl.O=C=C(O)C=O | CC(C)(Br)C(Cl)C(=O)/C(O)=C\O | -26
C=C=C(N)N=N.S=C1CCCS1 | C=C=C(N)/N=N/SC1CCCS1 | -9
C=C1NCNO1.CC1=CC(O)O1 | C[C@@]1(CC2=NCNO2)C[C@@H](O)O1 | -45
C1=CCCSC=1.NC1(N)CC1=O | NC1(N)C=C1OC1=CSCCC1 | -37
C#CC(N)=C=C.C/N=C1\CNO1 | C#CC(=N)C(=C)C1(NC)CNO1 | -31
C=C(CO)CP.ON1C=C1 | O/C=C(/CP)CC1CN1O | -59
CC(P)CC=N.O=C=C1NCS1 | CC(P)C/C=[NH+]\C([O-])=C1/NCS1 | -17
CN1CCC1=O.C[C@@H]1N=N[C@@H]1O | CC1=NN([C@@]2(O)CCN2C)[C@@H]1O | -3